Calculated start, saddle point and product (gas phase, no zero-point energy; ±0.4 kcal/mol)

CSCN(C)C → C=S.CN(C)C

17
reactant, positions in Å
C 0.189 0.434 0.268
S 1.907 0.355 -0.307
C 1.998 2.002 -1.029
N -0.271 -0.884 0.631
C -1.457 -0.796 1.466
C -0.536 -1.701 -0.541
H 0.143 1.077 1.147
H -0.420 0.892 -0.528
H 2.999 2.119 -1.433
H 1.275 2.118 -1.834
H 1.834 2.770 -0.274
H -2.301 -0.312 0.950
H -1.765 -1.799 1.756
H -1.232 -0.232 2.369
H 0.365 -1.784 -1.144
H -0.838 -2.697 -0.224
H -1.336 -1.275 -1.166

17
transition state, 53.7 kcal/mol above the reactant
C 0.578 -0.179 0.261
S 3.261 0.975 0.692
C 2.053 1.905 -0.107
N -0.620 -0.740 0.103
C -1.703 -0.442 1.016
C -0.994 -1.348 -1.157
H 0.871 0.140 1.258
H 1.396 -0.529 -0.362
H 2.222 2.113 -1.164
H 1.019 1.228 -0.172
H 1.684 2.781 0.426
H -2.380 0.299 0.583
H -2.269 -1.349 1.225
H -1.296 -0.052 1.944
H -0.098 -1.581 -1.724
H -1.552 -2.265 -0.972
H -1.620 -0.670 -1.742

17
product, 23.5 kcal/mol relative to the reactant
C 0.417 -0.127 0.185
S 3.744 1.623 0.588
C 2.678 2.558 -0.173
N -0.609 -1.145 0.275
C -1.732 -0.669 1.056
C -1.048 -1.544 -1.048
H 0.761 0.142 1.183
H 1.268 -0.507 -0.377
H 2.574 2.545 -1.253
H 0.056 0.790 -0.312
H 2.020 3.232 0.368
H -2.217 0.210 0.600
H -2.475 -1.459 1.150
H -1.395 -0.393 2.054
H -0.201 -1.922 -1.618
H -1.789 -2.336 -0.963
H -1.498 -0.708 -1.608

Changing bonds at start, saddle and product (Å; atoms numbered as listed): C1–S2 1.81, 2.95, 3.78; C3–H10 1.09, 1.24, 3.17; C1–H10 2.90, 1.54, 1.10